[R]CC(=O)SC with ammonia: computed barriers for 13 substituents R (gas phase, no zero-point energy; reactants and products apart; lowest routes found; from a machine-learned potential, ±0.6 kcal/mol)

R = aminomethyl: CSC(=O)CCN.N → CS.NCCC(N)=O

R,barrier / kcal/mol,reaction energy / kcal/mol
cyanomethyl,33.2,-2.4
fluoro,33.8,-4.5
4-pyridyl,34.8,-2.1
propynyl,35.1,-3.6
methoxymethyl,35.4,-3.3
H,35.5,-1.4
allyl,36.2,-1.6
isopropyl,36.5,-1.3
isopropenyl,37.4,-2.5
aminomethyl,37.4,-3.1
carboxymethyl,38.7,-2.4
trimethylsilyl,38.8,-0.7
methylsulfinyl,41.4,-6.7